Computed reactions, easiest found (gas phase, electronic energies; products apart; closed-shell steps only; from a machine-learned potential)

From O=C(Br)SC#CBr
* O=C(C#CBr)SBr, Ea = 45.8 ± 0.5 kcal/mol, ΔE = 1.9 ± 0.5 kcal/mol
* O=C(Br)C(Br)=C=S, Ea = 47.0 ± 0.6 kcal/mol, ΔE = -20.3 ± 0.5 kcal/mol  ([1,3] shift of a group)
* BrC#CSBr.[C-]#[O+], Ea = 53.4 ± 2.1 kcal/mol, ΔE = 10.1 ± 0.5 kcal/mol  (loss of carbon monoxide)
* S=C(Br)OC#CBr, Ea = 66.9 ± 0.5 kcal/mol, ΔE = 31.4 ± 0.5 kcal/mol  ([1,3] shift of a group)

* * *

From C=C(O)OC1(CO)CO1
* C=C=O.O=C(CO)CO, Ea = 30.5 ± 0.4 kcal/mol, ΔE = -8.8 ± 0.4 kcal/mol  (loss of ketene)
* C=C=O.OCC1(O)CO1, Ea = 46.2 ± 0.4 kcal/mol, ΔE = 10.5 ± 0.4 kcal/mol  (loss of ketene)
* C[C@@]1(O)OC[C@]2(CO2)O1, Ea = 49.1 ± 0.4 kcal/mol, ΔE = -20.5 ± 0.4 kcal/mol
* CC(=O)OC1(CO)CO1, Ea = 50.9 ± 0.4 kcal/mol, ΔE = -24.2 ± 0.4 kcal/mol  ([1,3] hydrogen shift)
* C=C(CO)OCC(=O)O, Ea = 54.9 ± 0.4 kcal/mol, ΔE = -32.1 ± 0.4 kcal/mol
* C=C(O)OCC(=O)CO, Ea = 63.3 ± 0.4 kcal/mol, ΔE = -18.4 ± 0.4 kcal/mol
* C=C(O)O/C(=C\O)CO, Ea = 66.5 ± 0.4 kcal/mol, ΔE = -6.4 ± 0.4 kcal/mol
* OC[C@@]12COC[C@]1(O)O2, Ea = 70.3 ± 0.4 kcal/mol, ΔE = -13.2 ± 0.4 kcal/mol

* * *

From CC1=NCCC(C=O)=N1
* C=N/C(C)=N\C(=C)C=O, Ea = 41.0 ± 0.6 kcal/mol, ΔE = 22.4 ± 0.6 kcal/mol  (ring opening)
* CC1=NC(C=O)CC=N1, Ea = 42.6 ± 0.6 kcal/mol, ΔE = 2.7 ± 0.6 kcal/mol  ([1,5] hydrogen shift)
* CC1=NC(C=O)=CCN1, Ea = 50.5 ± 0.6 kcal/mol, ΔE = -2.9 ± 0.6 kcal/mol  ([1,5] hydrogen shift)
* CC1=N[C@@]2(C=O)C[C@H]2N1, Ea = 60.5 ± 0.6 kcal/mol, ΔE = 7.8 ± 0.6 kcal/mol
* CC1=NCC[C]N1.[C-]#[O+], Ea = 61.6 ± 0.6 kcal/mol, ΔE = 38.8 ± 0.6 kcal/mol  (loss of carbon monoxide)
* C=C1N=C(C=O)CCN1, Ea = 66.8 ± 0.6 kcal/mol, ΔE = 5.2 ± 0.6 kcal/mol  ([1,3] hydrogen shift)

* * *

From CC(C)/C=C/C[SiH3]
* CC(C)CC1C[SiH2]1, Ea = 61.0 ± 0.5 kcal/mol, ΔE = 10.9 ± 0.5 kcal/mol
* CC(C)C1CC[SiH2]1, Ea = 65.9 ± 2.1 kcal/mol, ΔE = -3.4 ± 0.5 kcal/mol
* C=CC([SiH3])C(C)C, Ea = 67.2 ± 0.5 kcal/mol, ΔE = 3.6 ± 0.5 kcal/mol  ([1,3] shift of a group)

* * *

From CC1(S)CCC=C=C1S
* CC1(S)CCC=CC1=S, Ea = 24.5 ± 0.6 kcal/mol, ΔE = -47.5 ± 0.6 kcal/mol  ([1,3] hydrogen shift)
* C[C@@]12CCC=C[C@]1(S)S2, Ea = 40.5 ± 0.6 kcal/mol, ΔE = -42.7 ± 0.6 kcal/mol

* * *

From BCCCC(=O)C(C)=O
* BCC/C=C(\O)C(C)=O, Ea = 73.5 ± 0.6 kcal/mol, ΔE = 0.8 ± 0.6 kcal/mol  ([1,3] hydrogen shift)